Easiest reactions found, calculated (gas phase, no zero-point energy; relative to separate molecules; products apart, ions in contact; machine-learned potential)

Reactions of C=C=COC(C)=O.[N-]=[N+]=N
- CC(=O)O/C=C1\CNN=N1: activation energy 19.4 ± 0.7 kcal/mol, energy change -41.4 ± 0.7 kcal/mol  ([3+2] cycloaddition)
- C=C1NN=NC1OC(C)=O: activation energy 21.9 ± 0.7 kcal/mol, energy change -41.9 ± 0.7 kcal/mol  ([3+2] cycloaddition)
- CC(=O)O/C=C/CN=[N+]=[N-]: activation energy 24.4 ± 0.8 kcal/mol, energy change -32.3 ± 0.7 kcal/mol  (addition)
- C=C=COC(C)(O)N=[N+]=[N-]: activation energy 28.4 ± 0.7 kcal/mol, energy change 1.6 ± 0.7 kcal/mol  (addition)

Reactions of Br.C=C=CC(C)=O
- C=C=CC(C)(O)Br: activation energy 17.4 ± 0.5 kcal/mol, energy change -7.0 ± 0.6 kcal/mol  (addition)
- C=C(Br)CC(C)=O: activation energy 36.3 ± 0.6 kcal/mol, energy change -26.8 ± 0.6 kcal/mol  (addition)
- CC(=O)/C=C(\C)Br: activation energy 37.6 ± 0.5 kcal/mol, energy change -31.1 ± 0.5 kcal/mol  (addition)
- CC(=O)/C=C\CBr: activation energy 42.9 ± 2.1 kcal/mol, energy change -28.5 ± 0.6 kcal/mol  (addition)

Reactions of Br.C=C=COC
- C=CC(Br)OC: activation energy 15.2 ± 0.5 kcal/mol, energy change -34.4 ± 0.5 kcal/mol  (addition)
- CO/C=C(/C)Br: activation energy 39.3 ± 0.4 kcal/mol, energy change -33.8 ± 0.5 kcal/mol  (addition)
- C=C(Br)COC: activation energy 41.3 ± 0.4 kcal/mol, energy change -30.4 ± 0.5 kcal/mol  (addition)
- C=C=CBr.CO: activation energy 46.2 ± 0.4 kcal/mol, energy change -0.5 ± 0.5 kcal/mol

Reactions of Br.C=C=CNC(C)=O
- C=C/C=[NH+]/C(C)=O.[Br-]: activation energy 6.3 ± 0.6 kcal/mol, energy change -19.1 ± 0.6 kcal/mol  (hydrogen transfer between molecules)

Reactions of Br.C=C=CN(C)C
- C=CC(Br)N(C)C: activation energy -1.2 ± 0.5 kcal/mol, energy change -35.5 ± 0.6 kcal/mol  (addition)
- C/C(Br)=C\N(C)C: activation energy 33.2 ± 0.5 kcal/mol, energy change -31.4 ± 0.5 kcal/mol  (addition)

Reactions of Br.C=C=COC(C)=O
- C=C=COC(C)(O)Br: activation energy 19.1 ± 0.6 kcal/mol, energy change 4.4 ± 0.6 kcal/mol  (addition)
- C=CC(Br)OC(C)=O: activation energy 19.5 ± 0.6 kcal/mol, energy change -34.2 ± 0.6 kcal/mol  (addition)
- C=C(Br)COC(C)=O: activation energy 37.6 ± 0.6 kcal/mol, energy change -34.0 ± 0.6 kcal/mol  (addition)
- C=C=CBr.CC(=O)O: activation energy 44.1 ± 0.6 kcal/mol, energy change -6.5 ± 0.6 kcal/mol

Reactions of Br.C=C=CS(C)(=O)=O
- C=C(Br)C=S(C)(=O)O: activation energy 16.0 ± 0.6 kcal/mol, energy change 8.5 ± 0.6 kcal/mol  (addition)
- C=C(Br)CS(C)(=O)=O: activation energy 35.9 ± 0.6 kcal/mol, energy change -32.7 ± 0.6 kcal/mol  (addition)
- CS(=O)(=O)/C=C\CBr: activation energy 44.8 ± 2.1 kcal/mol, energy change -29.2 ± 0.6 kcal/mol  (addition)

Reactions of Br.C=C=CSC
- [CH2-]/C=C/[S+](C)Br: activation energy 16.4 ± 0.4 kcal/mol, energy change -10.6 ± 0.5 kcal/mol  (addition)
- CS/C=C(/C)Br: activation energy 33.4 ± 0.4 kcal/mol, energy change -33.3 ± 0.5 kcal/mol  (addition)
- C=C=CBr.CS: activation energy 54.2 ± 0.4 kcal/mol, energy change 7.5 ± 0.5 kcal/mol